Lowest calculated barriers found (electronic energies, gas phase; from a machine-learned potential, ±0.02 eV)

{"reactant": "C[C@@H]1C[C@H](O)S[C@H]1N", "reactions_ev": [{"product": "C[C@H](CC=O)[C@H](N)S", "barrier": 2.2, "reaction_energy": 0.44}]}